Calculated reaction path (gas phase, electronic energies; from a machine-learned potential, ±3 kJ/mol)

CC(C)(C)CC(N)(O)CCl → CC(C)(C)CC(=O)CCl.N (loss of ammonia)

Start (Å)
C 1.3 0.4 -0.7
O 1.5 1.3 0.3
N 0.8 1.2 -1.9
C 0.3 -0.7 -0.2
C 2.6 -0.2 -1.1
Cl 2.5 -1.4 -2.4
C -0.9 -0.3 0.6
C -1.7 0.9 0.0
C -1.8 -1.5 0.7
C -0.5 0.1 2.1
H 1.8 2.1 -0.1
H -0.2 1.4 -1.8
H 0.9 0.6 -2.7
H -0.0 -1.2 -1.1
H 0.9 -1.4 0.4
H 3.3 0.6 -1.5
H 3.0 -0.7 -0.2
H -2.6 1.1 0.6
H -2.0 0.7 -1.0
H -1.1 1.8 0.0
H -2.2 -1.8 -0.3
H -2.7 -1.3 1.3
H -1.3 -2.4 1.1
H -0.0 -0.8 2.5
H -1.4 0.3 2.7
H 0.1 1.0 2.1

Saddle point (Å), 157 kJ/mol above the start
C 1.3 0.3 -0.6
O 1.6 1.4 0.3
N 0.8 1.2 -1.8
C 0.3 -0.7 -0.2
C 2.6 -0.3 -1.1
Cl 2.4 -1.4 -2.5
C -0.9 -0.3 0.7
C -1.7 0.9 0.1
C -1.9 -1.5 0.7
C -0.5 0.1 2.1
H 1.2 2.0 -0.9
H -0.2 1.2 -1.9
H 1.3 1.1 -2.7
H -0.1 -1.2 -1.1
H 0.8 -1.5 0.4
H 3.3 0.5 -1.4
H 3.0 -0.9 -0.3
H -2.6 1.1 0.6
H -2.0 0.7 -1.0
H -1.1 1.8 0.1
H -2.2 -1.7 -0.2
H -2.7 -1.2 1.4
H -1.4 -2.3 1.2
H -0.0 -0.8 2.6
H -1.4 0.4 2.7
H 0.2 0.9 2.1

Product (Å), 15 kJ/mol from the start
C 1.5 0.2 -0.1
O 1.6 1.2 0.5
N 0.5 1.4 -2.7
C 0.3 -0.7 -0.0
C 2.7 -0.2 -0.9
Cl 2.5 -1.6 -2.0
C -0.9 -0.3 0.9
C -1.5 1.0 0.4
C -1.9 -1.5 0.8
C -0.4 -0.2 2.3
H 0.9 2.3 -2.3
H -0.5 1.5 -2.9
H 1.0 1.3 -3.6
H -0.0 -0.9 -1.1
H 0.7 -1.7 0.3
H 3.0 0.6 -1.5
H 3.5 -0.5 -0.2
H -2.4 1.2 1.0
H -1.8 0.9 -0.6
H -0.8 1.8 0.5
H -2.3 -1.6 -0.3
H -2.8 -1.2 1.4
H -1.5 -2.4 1.1
H 0.0 -1.2 2.7
H -1.3 -0.1 3.0
H 0.3 0.6 2.5

Bond lengths, start to saddle to product (Å; atoms in order): C1-N3 1.45, 1.55, 3.05; O2-H11 0.96, 1.39, 3.17; N3-H11 2.25, 1.19, 1.01